Lowest calculated barriers found (gas phase, electronic energies; reactants and products apart; closed-shell steps only; from a machine-learned potential)

reactant: C=C(CN)CO/C=C\O
product: C=C(CN)CC(O)C=O
barrier: 36.5 ± 0.7 kcal/mol
reaction energy: -19.4 ± 0.6 kcal/mol

reactant: CO/C(C)=N/C1(N)CCCC1
product: CO/C(C)=N/C1=CCCC1.N
barrier: 72.3 ± 0.8 kcal/mol
reaction energy: +11.2 ± 0.8 kcal/mol

reactant: CO/C(C)=N/C1(N)CCCC1
product: CCC/C=C(N)/N=C(\C)OC
barrier: 90.4 ± 2.1 kcal/mol
reaction energy: +8.2 ± 0.8 kcal/mol

reactant: C/C=C1/CC2=C1C(C)OCC2
product: C=C1CCOC(C)C1=C=CC
barrier: 39.4 ± 0.4 kcal/mol
reaction energy: +2.6 ± 0.5 kcal/mol

reactant: C/C=C1/CC2=C1C(C)OCC2
product: CCC1=CC2=C1C(C)OCC2
barrier: 83.8 ± 0.5 kcal/mol
reaction energy: +35.5 ± 0.4 kcal/mol

reactant: C/C(CO)=N/OCCl
product: C=O.C=O.CC#N.Cl
barrier: 48.7 ± 0.6 kcal/mol
reaction energy: +7.1 ± 0.6 kcal/mol

reactant: C/C(CO)=N/OCCl
product: CC(=N)CO.O=CCl
barrier: 51.0 ± 2.1 kcal/mol
reaction energy: -25.7 ± 0.6 kcal/mol

reactant: C/C(CO)=N/OCCl
product: C=C(CO)NOCCl
barrier: 67.3 ± 0.6 kcal/mol
reaction energy: +14.1 ± 0.6 kcal/mol

reactant: C/C(CO)=N/OCCl
product: CC1(NOCCl)CO1
barrier: 73.9 ± 0.6 kcal/mol
reaction energy: +21.6 ± 0.6 kcal/mol

reactant: C/C(CO)=N/OCCl
product: C/C(=C/O)N=O.CCl
barrier: 81.5 ± 0.7 kcal/mol
reaction energy: +21.1 ± 0.6 kcal/mol

reactant: C=C(CO/C=C/CC)OC
product: C=C(CC(C=O)CC)OC
barrier: 34.4 ± 0.4 kcal/mol
reaction energy: -18.4 ± 0.4 kcal/mol

reactant: C=C(CO/C=C/CC)OC
product: C=C(C)OC.CCC=C=O
barrier: 54.9 ± 0.4 kcal/mol
reaction energy: +3.8 ± 0.4 kcal/mol

reactant: C=C(CO/C=C/CC)OC
product: C=C(C=O)OC.C=CCC
barrier: 108.7 ± 0.4 kcal/mol
reaction energy: +7.5 ± 0.4 kcal/mol

reactant: CC1=NCCC(C)C1
product: C=C1CC(C)CCN1
barrier: 65.4 ± 0.6 kcal/mol
reaction energy: +5.5 ± 0.6 kcal/mol

reactant: CC1=NCCC(C)C1
product: C=CC.C=NC(=C)C
barrier: 68.9 ± 0.6 kcal/mol
reaction energy: +48.8 ± 0.6 kcal/mol

reactant: CC1=NCCC(C)C1
product: C=C(C)NC/C=C\C
barrier: 96.9 ± 0.6 kcal/mol
reaction energy: +25.6 ± 0.6 kcal/mol

reactant: COC(C)(C)C1CC1
product: C=C(C)C1CC1.CO
barrier: 64.8 ± 0.3 kcal/mol
reaction energy: +17.4 ± 0.3 kcal/mol

reactant: COC(C)(C)C1CC1
product: C/C=C/C(C)(C)OC
barrier: 69.4 ± 2.0 kcal/mol
reaction energy: -8.0 ± 0.3 kcal/mol

reactant: COC(C)(C)C1CC1
product: C=C(C)C(C)(C)OC
barrier: 71.9 ± 2.0 kcal/mol
reaction energy: -8.2 ± 0.3 kcal/mol

reactant: COC(C)(C)C1CC1
product: C=CCC(C)(C)OC
barrier: 73.4 ± 2.0 kcal/mol
reaction energy: -5.9 ± 0.3 kcal/mol

reactant: COC(C)(C)C1CC1
product: COCCC=C(C)C
barrier: 79.3 ± 0.3 kcal/mol
reaction energy: -5.6 ± 0.3 kcal/mol

reactant: COC(C)(C)C1CC1
product: C=O.CC(C)C1CC1
barrier: 87.0 ± 2.0 kcal/mol
reaction energy: +11.4 ± 0.3 kcal/mol

reactant: N#CC1(S)CO1.O=C=CC(Br)Br
product: N#CC1(SC(=O)CC(Br)Br)CO1
barrier: 23.8 ± 0.8 kcal/mol
reaction energy: -33.4 ± 0.8 kcal/mol

reactant: N#CC1(S)CO1.O=C=CC(Br)Br
product: N=C(C(=O)C=C(Br)Br)C1(S)CO1
barrier: 42.7 ± 0.9 kcal/mol
reaction energy: -12.7 ± 0.8 kcal/mol

reactant: N#CC1(S)CO1.O=C=CC(Br)Br
product: N#C[C@]1(S[C@H](C=O)C(Br)Br)CO1
barrier: 45.5 ± 2.2 kcal/mol
reaction energy: -20.2 ± 0.8 kcal/mol